Calculated reactions, lowest barriers found (gas phase, electronic energies; relative to the pair in contact; products in contact; closed-shell steps only)

**C=[N+]([O-])[O-].C[Si](C)(Cl)CCCO**
1. C[Si](C)(CCO)CC[N+](=O)[O-].[Cl-]; barrier 65.5 ± 0.8 kcal/mol, energy change 0.2 ± 0.8 kcal/mol
2. CON=O.C[Si](C)(Cl)CCC[O-]; barrier 81.4 ± 0.9 kcal/mol, energy change 28.2 ± 0.8 kcal/mol
3. C=[N+]([O-])OCCC[Si](C)(C)O.[Cl-]; barrier 88.8 ± 0.8 kcal/mol, energy change -2.1 ± 0.9 kcal/mol
4. O=[N+]([O-])CCO.[CH2-]C[Si](C)(C)Cl; barrier 95.4 ± 2.2 kcal/mol, energy change 51.6 ± 2.2 kcal/mol  (substitution at carbon)